Lowest calculated barriers found (electronic energies, gas phase; reactants and products apart; from a machine-learned potential, ±0.4 kcal/mol)

**CC(=O)O.OC[SiH3]**
  CC(O)(O)OC[SiH3]   Ea = 36.8 kcal/mol; energy change -1.0 kcal/mol
  CC=O.OC[SiH2]O   Ea = 47.0 kcal/mol; energy change -15.5 kcal/mol
  CC(=O)O[SiH3].CO   Ea = 51.4 kcal/mol; energy change -24.5 kcal/mol


**C#CCO.CC(=O)O**
  C=C(CO)OC(C)=O   Ea = 29.6 kcal/mol; energy change -29.8 kcal/mol
  CC(=O)O/C=C/CO   Ea = 32.3 kcal/mol; energy change -28.9 kcal/mol
  CC(O)(O)C=C=CO   Ea = 41.6 kcal/mol; energy change -2.1 kcal/mol
  C=C(O)O/C=C/CO   Ea = 48.3 kcal/mol; energy change -2.7 kcal/mol
  CC1(O)OC=C1CO   Ea = 56.7 kcal/mol; energy change 0.4 kcal/mol


**CC(=O)O.COC(=O)CO**
  COC(O)(CO)OC(C)=O   Ea = 22.5 kcal/mol; energy change 2.5 kcal/mol
  COC(=O)COC(C)(O)O   Ea = 42.7 kcal/mol; energy change 4.0 kcal/mol
  CC(=O)OC(=O)CO.CO   Ea = 48.5 kcal/mol; energy change 16.9 kcal/mol


**CC(=O)O.OCF**
  CC(O)(O)OCF   Ea = 34.8 kcal/mol; energy change -1.3 kcal/mol


**CC(=O)O.NCO**
  C=N.CC(=O)O.O   Ea = 19.5 kcal/mol; energy change 14.9 kcal/mol
  CC(O)(O)OCN   Ea = 39.2 kcal/mol; energy change 1.2 kcal/mol
  CC(O)(O)NCO   Ea = 40.3 kcal/mol; energy change 2.9 kcal/mol


**CC#CCO.CC(=O)O**
  C/C=C(\CO)OC(C)=O   Ea = 33.8 kcal/mol; energy change -27.2 kcal/mol
  CC(=C=CO)C(C)(O)O   Ea = 43.5 kcal/mol; energy change 0.0 kcal/mol
  CC(=O)O/C(C)=C/CO   Ea = 52.9 kcal/mol; energy change -25.6 kcal/mol
  CC(=O)OC(C)/C=C\O   Ea = 53.2 kcal/mol; energy change -36.1 kcal/mol